Isomers by computed energy, kcal/mol (gas phase, no zero-point energy; best shapes found; machine-learned potential)

isomer,energy
C=C1C(=O)CCC1(F)S,0.0
C=C(C(=O)CC)C(F)=S,12.3 ± 0.6
CCC(=O)C1=C(F)SC1,14.3 ± 0.6

---

isomer,energy
CC1=C=CC=C(C)CO1,0.0
C=C(C)C1C=C1C(C)=O,3.2 ± 0.4
C=C(O)C1=CC1C(=C)C,13.0 ± 0.4
C=C1C[C@@](C)(O)C2=C[C@H]12,16.8 ± 0.4

---

isomer,energy
CC1(O)C=NSCN1,0.0
CC1(NO)C=NSC1,30.5 ± 0.6
C[C@@]12CSN[C@@H]1N2O,50.0 ± 0.6
CC1([N-]O)CN=[S+]C1,71.6 ± 2.1

---

isomer,energy
CC1(N)N=CCOC1=O,0.0
CC(=N)C(=O)OCC=N,7.5 ± 0.6
CC(N)(C=O)/N=C\C=O,23.2 ± 0.6